Lowest calculated barriers found (gas phase, electronic energies; reactants and products apart)

Reactions of S=C=C=C1N=CCCS1
- C=CN=C=C=C=S.C=S: ΔE = 164 ± 3 kJ/mol; activation energy 213 ± 3 kJ/mol
- S=C=C=C=N/C=C\CS: ΔE = 42 ± 3 kJ/mol; activation energy 228 ± 3 kJ/mol
- S=C=C=C=NCCC=S: ΔE = 55 ± 3 kJ/mol; activation energy 254 ± 3 kJ/mol
- S=C=CC1=NC=CCS1: ΔE = -59 ± 3 kJ/mol; activation energy 267 ± 3 kJ/mol
- S=C=C=C/N=C\CC=S: ΔE = 105 ± 3 kJ/mol; activation energy 285 ± 9 kJ/mol
- C=C/C=N\C(=S)C=C=S: ΔE = 2 ± 3 kJ/mol; activation energy 290 ± 9 kJ/mol

* * *

Reactions of N#C[C@@H]1CC[C@H](Cl)[C@@]1(N)F
- F.N#C[C@@H]1CC[C@H](Cl)C1=N: ΔE = 75 ± 3 kJ/mol; activation energy 212 ± 3 kJ/mol
- N#CC(CCCCl)C(=N)F: ΔE = 59 ± 3 kJ/mol; activation energy 434 ± 3 kJ/mol

* * *

Reactions of CC(C)=NO.N=C=C(N)O
- CC(C)(NO)C(=N)C(=N)O: ΔE = -182 ± 3 kJ/mol; activation energy 72 ± 3 kJ/mol
- CC(C)=[NH+][O-].N=C=C(N)O: ΔE = 46 ± 3 kJ/mol; activation energy 184 ± 3 kJ/mol

* * *

Reactions of CON(CSC)C(C)S
- CO[NH+](CSC)C(C)[S-]: ΔE = 87 ± 3 kJ/mol; activation energy 138 ± 3 kJ/mol
- CO.CSC/N=C(/C)S: ΔE = -101 ± 3 kJ/mol; activation energy 248 ± 9 kJ/mol
- CO.CS/C=N/C(C)S: ΔE = -95 ± 3 kJ/mol; activation energy 256 ± 3 kJ/mol
- C=NC(C)S.COSC: ΔE = -4 ± 3 kJ/mol; activation energy 273 ± 9 kJ/mol
- CO.CSC/N=C(\C)S: ΔE = -94 ± 3 kJ/mol; activation energy 282 ± 3 kJ/mol
- CC=S.CONCSC: ΔE = 88 ± 3 kJ/mol; activation energy 334 ± 3 kJ/mol

* * *

Reactions of CO/C=C/CP.NCC(O)(F)F
- COC(CCP)OC(F)(F)CN: ΔE = -71 ± 4 kJ/mol; activation energy 142 ± 4 kJ/mol

* * *

Reactions of S=C=C1[C@@H](Cl)N2O[C@H]12
- S=C(Cl)c1cnoc1: ΔE = -276 ± 2 kJ/mol; activation energy 113 ± 9 kJ/mol
- [O-]N1C=C(C#[S+])C1Cl: ΔE = -44 ± 2 kJ/mol; activation energy 174 ± 9 kJ/mol
- OC1N=C(Cl)C1=C=S: ΔE = -205 ± 2 kJ/mol; activation energy 227 ± 9 kJ/mol

* * *

Reactions of CSCCC(=O)P(C)SC
- C/P=C(\O)CCSC.C=S: ΔE = 211 ± 3 kJ/mol; activation energy 225 ± 3 kJ/mol
- C=CC(=O)P(C)SC.CS: ΔE = 102 ± 3 kJ/mol; activation energy 266 ± 3 kJ/mol
- CSC/C=C(\O)P(C)SC: ΔE = 38 ± 3 kJ/mol; activation energy 307 ± 3 kJ/mol
- CPSC.CSCC=C=O: ΔE = 140 ± 3 kJ/mol; activation energy 308 ± 3 kJ/mol

* * *

Reactions of CCNC(O)(Br)CC(C)=O
- CC(=O)CC(=O)Br.CCN: ΔE = 62 ± 3 kJ/mol; activation energy 170 ± 3 kJ/mol
- CC/N=C(\Br)CC(C)=O.O: ΔE = 56 ± 3 kJ/mol; activation energy 260 ± 3 kJ/mol
- CC/N=C(/Br)CC(C)=O.O: ΔE = 80 ± 3 kJ/mol; activation energy 300 ± 3 kJ/mol
- C=C(O)CC(O)(Br)NCC: ΔE = 56 ± 3 kJ/mol; activation energy 303 ± 3 kJ/mol